Isomers, calculated energies in kcal/mol (gas phase, electronic energies; best shapes found; ±0.6 kcal/mol)

C=CC(N)(F)C(=O)F < NC/C=C(/F)C(=O)F < C=C/C(F)=C(/F)ON < NOC1(F)CC=C1F
0.0, 7.4, 66.6, 67.4

---

CC/C(=N/C)N(C=O)C=O < C=NC(CC)N(C=O)C=O < CC/C=N/CO/C=N/C=O < CC/C=N/CO/C=N\C=O
0.0, 3.3, 19.6, 23.9